Loss of water, calculated (electronic energies, gas phase; products apart; closed-shell steps only; from a machine-learned potential)

(barrier, reaction energy; kcal/mol)
- CC(S)C(O)(O)N=O → CC(S)C(=O)N=O.O: 45.0 ± 0.6, +14.9 ± 2.1
- CC1(C)[SiH2]CC(O)C1=O → CC1(C)[SiH2]C=CC1=O.O: 64.6 ± 0.6, +10.3 ± 0.6
- CC(C)C(C)(C)C(C)(O)S → C=C(S)C(C)(C)C(C)C.O: 65.9 ± 0.7, +11.0 ± 0.7
- CPON(C)C(N)(O)SN → CPON(C)C(=N)SN.O: 41.2 ± 0.7, +8.2 ± 0.7
- CN/C=C(\F)C(N)(O)S → CN/C=C(\F)C(=N)S.O: 51.3 ± 0.6, +7.0 ± 0.6
- CC[C@]1(F)N[C@H]1O → CCC1(F)C=N1.O: 60.2 ± 0.5, +20.9 ± 0.5